Computed reactant, transition state and product (gas phase, electronic energies; ±3 kJ/mol)

NC(=C=NS)/C(S)=C/O → [NH2+]=C(/C=N\S)/C([S-])=C/O ([1,4] hydrogen shift)

15
reactant, positions in Å
N -0.560 -0.363 -1.824
C -0.306 0.066 -0.489
C -0.872 1.154 0.011
N -1.472 2.130 0.462
S -0.802 3.706 0.205
C 0.639 -0.729 0.292
S 0.911 -0.321 1.990
C 1.355 -1.728 -0.258
O 2.212 -2.528 0.400
H -1.042 -1.254 -1.827
H -1.126 0.309 -2.322
H -1.783 4.332 0.860
H -0.253 -0.783 2.469
H 1.291 -1.951 -1.313
H 2.200 -2.261 1.331

15
transition state, 87 kJ/mol above the reactant
N -0.582 -0.048 -1.518
C -0.240 0.038 -0.209
C -0.972 0.804 0.712
N -1.590 1.904 0.808
S -1.116 3.142 -0.288
C 0.735 -0.828 0.404
S 0.841 -0.624 2.141
C 1.505 -1.691 -0.295
O 2.395 -2.527 0.258
H -0.600 -0.949 -1.962
H -1.224 0.637 -1.879
H -2.053 4.011 0.100
H -0.538 0.082 1.869
H 1.495 -1.745 -1.374
H 2.337 -2.431 1.221

15
product, -23 kJ/mol relative to the reactant
N -0.027 0.381 -1.364
C -0.066 0.087 -0.057
C -1.038 0.756 0.810
N -1.676 1.862 0.648
S -1.373 2.913 -0.640
C 0.810 -0.850 0.535
S 1.291 -0.792 2.185
C 1.204 -1.947 -0.225
O 1.931 -2.875 0.331
H 0.717 0.032 -1.939
H -0.778 0.880 -1.809
H -2.291 3.802 -0.249
H -1.250 0.214 1.725
H 0.873 -2.158 -1.234
H 2.066 -2.525 1.267

Changing bonds at start, saddle and product (Å; atoms numbered as listed): S7–H13 1.34, 1.57, 2.77; C3–H13 3.19, 1.43, 1.08


CC(P)(CO)CCN → C=C(C)CCN.OP

22
reactant, positions in Å
C -1.592 0.103 0.554
C -0.414 0.556 -0.310
P -1.101 1.685 -1.637
C 0.631 1.252 0.556
O 0.039 2.371 1.210
C 0.225 -0.624 -1.070
C 0.416 -1.933 -0.313
N 1.384 -1.812 0.778
H -1.240 -0.508 1.386
H -2.113 0.963 0.970
H -2.303 -0.480 -0.033
H 0.140 2.024 -2.230
H -1.172 2.873 -0.880
H 1.463 1.579 -0.078
H 1.006 0.537 1.289
H 0.614 2.627 1.930
H 1.188 -0.301 -1.477
H -0.404 -0.855 -1.937
H 0.695 -2.699 -1.045
H -0.534 -2.245 0.119
H 1.450 -2.687 1.281
H 2.306 -1.634 0.398

22
transition state, 246 kJ/mol above the reactant
C -1.696 -0.316 0.613
C -0.418 0.278 0.066
P -1.047 2.098 -1.042
C 0.370 1.050 0.970
O -0.194 2.602 0.551
C 0.295 -0.570 -0.958
C 0.681 -1.964 -0.473
N 1.633 -1.866 0.635
H -1.519 -1.229 1.189
H -2.208 0.394 1.262
H -2.381 -0.558 -0.202
H 0.044 1.879 -1.914
H -0.927 3.542 -1.216
H 1.433 1.123 0.773
H 0.120 1.067 2.024
H 0.440 3.326 0.434
H 1.203 -0.058 -1.296
H -0.343 -0.674 -1.845
H 1.067 -2.540 -1.322
H -0.202 -2.486 -0.109
H 1.808 -2.780 1.032
H 2.525 -1.531 0.291

22
product, 15 kJ/mol relative to the reactant
C -1.232 -0.378 0.981
C 0.125 -0.013 0.461
P -1.445 2.805 -1.067
C 0.873 0.933 1.032
O -0.960 3.730 0.203
C 0.600 -0.753 -0.759
C 0.524 -2.270 -0.632
N 1.213 -2.718 0.574
H -1.219 -1.396 1.375
H -1.541 0.297 1.777
H -1.978 -0.336 0.185
H -0.201 2.412 -1.624
H -1.637 3.801 -2.062
H 1.857 1.172 0.650
H 0.519 1.489 1.889
H -0.245 4.332 -0.005
H 1.627 -0.456 -0.983
H -0.012 -0.458 -1.618
H 0.919 -2.711 -1.554
H -0.520 -2.579 -0.555
H 1.248 -3.727 0.614
H 2.169 -2.387 0.576

Bond lengths, start to saddle to product (Å; atoms in order): C2–P3 1.87, 2.22, 3.57; C4–O5 1.42, 1.70, 3.45; P3–O5 3.14, 1.88, 1.64